Lowest calculated barriers found (gas phase, electronic energies; products apart; machine-learned potential)

CC(=O)OC(C)c1ccc(C(F)(F)F)cc1
* C=Cc1ccc(C(F)(F)F)cc1.CC(=O)O, Ea = 50.9 ± 1.1 kcal/mol; reaction energy 15.4 ± 1.1 kcal/mol

CSC(CC(N)=O)OC(C)=O
* CC(=O)O.CS/C=C/C(N)=O, Ea = 47.5 ± 0.8 kcal/mol; reaction energy 12.3 ± 0.8 kcal/mol
* CSC(CC(=N)O)OC(C)=O, Ea = 47.8 ± 0.8 kcal/mol; reaction energy 12.9 ± 0.8 kcal/mol
* CSC(O)CC(=O)NC(C)=O, Ea = 61.0 ± 0.8 kcal/mol; reaction energy 6.8 ± 0.8 kcal/mol
* C=C(O)OC(CC(N)=O)SC, Ea = 76.8 ± 0.8 kcal/mol; reaction energy 24.5 ± 0.8 kcal/mol
* C=C=O.CSC(O)CC(N)=O, Ea = 77.2 ± 0.8 kcal/mol; reaction energy 38.4 ± 0.8 kcal/mol
* CSC(C)OC(C)=O.N=C=O, Ea = 87.1 ± 0.8 kcal/mol; reaction energy 15.3 ± 0.8 kcal/mol
* CSCC(OC(C)=O)C(N)=O, Ea = 97.8 ± 2.2 kcal/mol; reaction energy -1.0 ± 0.8 kcal/mol

C=CCCC(O)OC(C)=O
* C=CCCC=O.CC(=O)O, Ea = 21.1 ± 0.4 kcal/mol; reaction energy 13.2 ± 0.4 kcal/mol
* C=CC/C=C/O.CC(=O)O, Ea = 50.9 ± 0.4 kcal/mol; reaction energy 21.6 ± 0.4 kcal/mol
* C[C@@]1(O)CC=CC[C@@H](O)O1, Ea = 58.7 ± 0.4 kcal/mol; reaction energy 9.2 ± 0.4 kcal/mol
* CC(=O)OC1CCCCO1, Ea = 74.1 ± 0.4 kcal/mol; reaction energy -5.2 ± 0.4 kcal/mol
* C=CC/C=C/OC(C)=O.O, Ea = 78.2 ± 0.4 kcal/mol; reaction energy 22.4 ± 0.4 kcal/mol
* C=C=O.C=CCCC(O)O, Ea = 79.7 ± 0.4 kcal/mol; reaction energy 39.9 ± 0.4 kcal/mol

CC(=O)OC(CCC#N)C(C)(C)C
* CC(=O)O.CC(C)(C)/C=C/CC#N, Ea = 52.6 ± 0.9 kcal/mol; reaction energy 16.3 ± 0.9 kcal/mol
* CC(=O)O.CC(C)(C)/C=C\CC#N, Ea = 68.4 ± 0.9 kcal/mol; reaction energy 21.3 ± 0.9 kcal/mol
* CC(=O)CC(C)(C)C(O)CCC#N, Ea = 91.2 ± 0.9 kcal/mol; reaction energy 14.6 ± 0.9 kcal/mol
* C#N.C=CC(OC(C)=O)C(C)(C)C, Ea = 102.8 ± 0.9 kcal/mol; reaction energy 32.0 ± 0.9 kcal/mol
* C.CC(=O)OC(CCC#N)=C(C)C, Ea = 116.6 ± 0.9 kcal/mol; reaction energy 20.5 ± 0.9 kcal/mol

CC(=O)OC(C)C(C)(C)C
* C=CC(C)(C)C.CC(=O)O, Ea = 51.0 ± 0.4 kcal/mol; reaction energy 18.2 ± 0.4 kcal/mol
* C=C(O)OC(C)C(C)(C)C, Ea = 73.6 ± 0.4 kcal/mol; reaction energy 26.8 ± 0.4 kcal/mol
* C=C=O.CC(O)C(C)(C)C, Ea = 77.1 ± 0.4 kcal/mol; reaction energy 41.3 ± 0.4 kcal/mol
* COC(C)C(C)(C)C.[C-]#[O+], Ea = 113.2 ± 0.4 kcal/mol; reaction energy 30.6 ± 0.4 kcal/mol
* C=C(C)C.CCOC(C)=O, Ea = 113.5 ± 0.4 kcal/mol; reaction energy 25.0 ± 0.4 kcal/mol

CCCC(OC(C)=O)B(O)O
* CCC[C@@H]1O[C@@](C)(O)OB1O, Ea = 46.2 ± 0.8 kcal/mol; reaction energy 11.9 ± 0.8 kcal/mol
* C=C=O.CCCC(O)B(O)O, Ea = 83.2 ± 0.8 kcal/mol; reaction energy 41.5 ± 0.8 kcal/mol
* C.CCCC1OC(=O)OB1O, Ea = 91.8 ± 0.8 kcal/mol; reaction energy 9.7 ± 0.8 kcal/mol
* CCCC(C)=O.O=CB(O)O, Ea = 97.5 ± 0.8 kcal/mol; reaction energy 31.1 ± 0.8 kcal/mol

C#CC(CCOC)OC(C)=O
* COCCC=C=COC(C)=O, Ea = 45.3 ± 0.5 kcal/mol; reaction energy 1.4 ± 0.4 kcal/mol
* C#C/C=C\COC.CC(=O)O, Ea = 51.8 ± 0.4 kcal/mol; reaction energy 12.1 ± 0.4 kcal/mol
* C=C=COC(C)=O.C=COC, Ea = 56.4 ± 0.4 kcal/mol; reaction energy 22.9 ± 0.4 kcal/mol
* C#CC(CCOC)OC(=C)O, Ea = 74.5 ± 0.4 kcal/mol; reaction energy 28.5 ± 0.4 kcal/mol
* C#CC(O)CCOC.C=C=O, Ea = 79.0 ± 0.5 kcal/mol; reaction energy 37.6 ± 0.4 kcal/mol
* COCCC1=C=CC(C)(O)O1, Ea = 97.4 ± 2.1 kcal/mol; reaction energy 40.8 ± 0.4 kcal/mol

CC(=O)OC(C)c1ccco1
* C=Cc1ccco1.CC(=O)O, Ea = 47.9 ± 0.5 kcal/mol; reaction energy 13.6 ± 0.4 kcal/mol
* C/C=C1/OC=CC1OC(C)=O, Ea = 48.4 ± 0.4 kcal/mol; reaction energy 16.9 ± 0.5 kcal/mol
* C=C(O)OC(C)c1ccco1, Ea = 75.0 ± 0.4 kcal/mol; reaction energy 27.1 ± 0.4 kcal/mol
* CC(=O)O/C(C)=C1\C=CCO1, Ea = 87.8 ± 0.5 kcal/mol; reaction energy 16.6 ± 0.5 kcal/mol
* C=C=CC(=O)C(C)OC(C)=O, Ea = 91.0 ± 0.4 kcal/mol; reaction energy 26.0 ± 0.5 kcal/mol
* CC(=O)OC(C)C=C=CC=O, Ea = 94.5 ± 0.5 kcal/mol; reaction energy 29.7 ± 0.5 kcal/mol
* COC(C)c1ccco1.[C-]#[O+], Ea = 110.0 ± 0.5 kcal/mol; reaction energy 28.9 ± 0.4 kcal/mol